Computed activation energies (gas phase, no zero-point energy)

COOC(C)(C)CO
1. C=O.CC(C)=O.CO; barrier 39.4 ± 2.0 kcal/mol
2. CC(C)=CO.COO; barrier 66.1 ± 0.3 kcal/mol